Loss of propene, calculated (electronic energies, gas phase; products apart; closed-shell steps only; from a machine-learned potential)

(barrier, reaction energy; kcal/mol)
C=C(C)C(N)CCCC | C=CC.CCCCC=N | 78.9 ± 2.1 | +19.3 ± 0.6
C=CCC(CC)CF | C/C=C/CF.C=CC | 57.9 ± 0.6 | +21.5 ± 0.6
C=CCC([SiH3])C=C | C=C=C[SiH3].C=CC | 64.5 ± 0.5 | +28.7 ± 0.5
CC(C)OCSCC[SiH3] | C=CC.OCSCC[SiH3] | 69.0 ± 0.6 | +19.4 ± 0.6
C=CCC(N)(O)Cl | C=CC.NC(=O)Cl | 42.1 ± 0.5 | -1.7 ± 0.5
C=NC1(C(C)C)NN1C | C/N=C1\NN1C.C=CC | 66.5 ± 0.6 | +30.4 ± 0.6
C=C=C(C(C)C)C(C)NC | C=CC.CC#CC(C)NC | 59.2 ± 0.7 | +22.3 ± 0.7
C=CCC(N)(O)Cl | C=CC.N=C(O)Cl | 57.2 ± 0.5 | +15.0 ± 0.5
C=CC[C@@H](O)[C@H](C)NC | C=CC.CNC(C)C=O | 88.8 ± 0.6 | +16.0 ± 0.6
C=CCC(C)(CC(=C)S)NO | C=C(S)CC(=C)NO.C=CC | 59.7 ± 0.8 | +21.4 ± 0.8